Loss of water, calculated barrier and reaction energy (gas phase, no zero-point energy; products apart; closed-shell steps only; machine-learned potential, ±0.6 kcal/mol)

(barrier, reaction energy; kcal/mol)
C=N/C=C/C(N)(O)NC | C=N/C=C/C(=N)NC.O | 38.5 | 3.6
C=NCCN1CCC(O)(O)O1 | C=NCCN1CCC(=O)O1.O | 42.4 | -0.1
C=CC(=O)[C@@H](C)[C@H](O)S | C=CC(=O)C(C)C=S.O | 44.9 | 13.9
CS/C=N/C(N)O | CS/C=N/C=N.O | 50.7 | 13.7
CCC(N)(O)N(O)CO | CCC(=N)N(O)CO.O | 59.4 | 9.6
CSC(C)(O)C(C)C | C=C(SC)C(C)C.O | 65.5 | 17.2
N=CCC#CCO | C=C=C=CC=N.O | 68.4 | 14.3
C/C(Cl)=C/C(C)O | C=C/C=C(/C)Cl.O | 68.7 | 10.7
CC(C)P(O)CCl | CC(C)=PCCl.O | 72.2 | 34.5
C=C1[C@@H]([SiH3])C(=O)[C@]1(O)CBr | C=C1/C(=C/Br)C(=O)C1[SiH3].O | 73.1 | 13.1
CCC[C@@](C)(Cl)[C@H](O)CBr | CCCC(C)(Cl)/C=C/Br.O | 73.8 | 16.7
CCC(C)(O)C=S | CCC(C)=C=S.O | 74.8 | 16.9
OC[C@@H](O)[C@H](F)S | C=C(O)C(F)S.O | 75.3 | 11.3
C[C@@H]1CP(F)CC[C@H]1O | CC1=CCCP(F)C1.O | 77.1 | 12.0
CCCC(O)=C=N | CCC=C=C=N.O | 81.1 | 19.3